Loss of carbon dioxide, calculated (electronic energies, gas phase; products apart; closed-shell steps only; machine-learned potential)

barrier, reaction energy in kcal/mol
C=C1CCCC1OC=O>>CC1=CCCC1.O=C=O  49.0 ± 0.4  -20.5 ± 0.4
C=C=C1COC(=O)O1>>C=C1CC1=O.O=C=O  52.5 ± 0.3  8.5 ± 0.3
C[C@@H](CN)[C@H](C=O)C(=O)O>>CC(/C=C/O)CN.O=C=O  25.8 ± 0.7  3.3 ± 0.7
O=C1COCC=NO1>>C1=NCOC1.O=C=O  42.6 ± 2.1  -56.5 ± 0.6
COCSC(=O)OC>>COCSC.O=C=O  75.3 ± 0.6  -13.6 ± 0.6
CC(C)(C(=O)O)C1C=C1>>CC(C)C1C=C1.O=C=O  75.3 ± 0.4  -3.5 ± 0.4
O=C(O)C1=CCCN=N1>>C1=CN=NCC1.O=C=O  73.0 ± 0.6  -4.8 ± 0.6
O=C(O)NCC1CN1>>NCC1CN1.O=C=O  43.6 ± 0.6  5.9 ± 0.6
C[C@@H](CN)[C@H](C=O)C(=O)O>>CC(CN)CC=O.O=C=O  75.8 ± 0.7  -6.6 ± 0.7
COC(=C=S)OC=O>>COC#CS.O=C=O  51.2 ± 0.6  -9.1 ± 0.6